Computed reactions, easiest found (gas phase, no zero-point energy; products apart; closed-shell steps only; machine-learned potential, ±3 kJ/mol)

Start: CC(C)(C)CC(C#N)CCO

| product | barrier (kJ/mol) | reaction energy (kJ/mol) | kind |
|---|---|---|---|
| CC(C)(C)CC1CCOC1=N | 267 | -20 |  |
| C=CO.CC(C)(C)CC=C=N | 318 | +192 |  |
| CC(C)(C)/C=C/CCO.[C-]#[NH+] | 383 | +187 |  |
| CC1(C)CC(=N)C(CCO)C1 | 395 | 0 |  |
| C=O.CC(C#N)CC(C)(C)C | 399 | +77 | loss of formaldehyde |
| [C-]#[N+]CC(CCO)C(C)(C)C | 456 | +104 |  |